Calculated reactions, lowest barriers found (gas phase, electronic energies; products apart)

reaction, reaction energy, barrier (kJ/mol)
CC(C)CC(S)=C=N>>CC(C)CC([S-])=C=[NH2+]  67 ± 2  176 ± 3
CC(C)CC(S)=C=N>>CC(C)CC1SC1=N  -27 ± 2  196 ± 2
CC(C)CC(S)=C=N>>CC(C)CC(=S)C=N  -46 ± 2  213 ± 9
CC(C)CC(S)=C=N>>CC(C)CC(=S)C#N.[H][H]  44 ± 2  242 ± 2
CC(C)CC(S)=C=N>>CC(C)CC1(S)C=N1  75 ± 2  274 ± 2